Computed reactions, easiest found (electronic energies, gas phase; reactants and products apart; closed-shell steps only; ±0.6 kcal/mol)

reactant: C=C(N)/C(F)=C\CC
product: C/C=C/C(F)=C(\C)N
barrier: 35.8 kcal/mol
reaction energy: -6.0 kcal/mol

reactant: C=C(N)/C(F)=C\CC
product: CCC1CC(N)=C1F
barrier: 45.0 kcal/mol
reaction energy: 6.4 kcal/mol

reactant: C=C(N)/C(F)=C\CC
product: CC/C=C(/F)C(C)=N
barrier: 63.9 kcal/mol
reaction energy: -3.4 kcal/mol

reactant: C=C(N)/C(F)=C\CC
product: C=C/C(F)=C(/N)CC
barrier: 72.3 kcal/mol
reaction energy: -3.5 kcal/mol

---

reactant: B/C(=C/C)OC.C=N[C@H]1[C@@H]2C[C@@H]21
product: C=C/C([BH2-]CN[C@H]1[C@@H]2C[C@@H]21)=[O+]/C
barrier: 25.7 kcal/mol
reaction energy: 3.0 kcal/mol

---

reactant: CCCCCC(C)NC
product: C=CCCCCC.CN
barrier: 69.1 kcal/mol
reaction energy: 19.9 kcal/mol

---

reactant: N=CC(O)(S)C(=O)CCl
product: [NH2+]=CC(O)([S-])C(=O)CCl
barrier: 13.7 kcal/mol
reaction energy: 11.9 kcal/mol

reactant: N=CC(O)(S)C(=O)CCl
product: N=CC(=S)C(=O)CCl.O
barrier: 34.9 kcal/mol
reaction energy: 14.9 kcal/mol

reactant: N=CC(O)(S)C(=O)CCl
product: N=C[C@@]1(O)S[C@@]1(O)CCl
barrier: 37.2 kcal/mol
reaction energy: 4.4 kcal/mol

reactant: N=CC(O)(S)C(=O)CCl
product: N=CC(=O)C(=O)CCl.S
barrier: 54.5 kcal/mol
reaction energy: 16.6 kcal/mol

reactant: N=CC(O)(S)C(=O)CCl
product: O[C@@]1(S)C=N[C@@]1(O)CCl
barrier: 80.4 kcal/mol
reaction energy: 14.6 kcal/mol

---

reactant: CNC(C)CC(C)=S
product: C/C=N\C.C=C(C)S
barrier: 30.2 kcal/mol
reaction energy: 22.6 kcal/mol

reactant: CNC(C)CC(C)=S
product: C=C(C)S.C=CNC
barrier: 39.8 kcal/mol
reaction energy: 23.5 kcal/mol

reactant: CNC(C)CC(C)=S
product: C/C=C/C(C)=S.CN
barrier: 52.5 kcal/mol
reaction energy: 14.3 kcal/mol

reactant: CNC(C)CC(C)=S
product: C[C@@H]1C[C@](C)(S)CN1
barrier: 54.1 kcal/mol
reaction energy: -14.5 kcal/mol

reactant: CNC(C)CC(C)=S
product: CNC(C)/C=C(\C)S
barrier: 58.2 kcal/mol
reaction energy: 3.6 kcal/mol

---

reactant: C/C(=C\N)[C@@H](C)[C@H](C)Cl
product: C/C=C(C)/C(C)=C/N.Cl
barrier: 52.3 kcal/mol
reaction energy: 15.6 kcal/mol

reactant: C/C(=C\N)[C@@H](C)[C@H](C)Cl
product: C/C=C(\C)CN.C=CCl
barrier: 66.2 kcal/mol
reaction energy: 32.8 kcal/mol

reactant: C/C(=C\N)[C@@H](C)[C@H](C)Cl
product: C/C=C(/C)CN.C=CCl
barrier: 67.5 kcal/mol
reaction energy: 33.2 kcal/mol

reactant: C/C(=C\N)[C@@H](C)[C@H](C)Cl
product: C[C@@H]([C@H](C)Cl)[C@@H](C)C=N
barrier: 71.9 kcal/mol
reaction energy: -0.2 kcal/mol

reactant: C/C(=C\N)[C@@H](C)[C@H](C)Cl
product: C[C@@H]([C@H](C)Cl)[C@H](C)C=N
barrier: 72.5 kcal/mol
reaction energy: 0.8 kcal/mol